Calculated start, saddle point and product (gas phase, no zero-point energy; machine-learned potential, ±2 kJ/mol)

C=NC(O)=C=C(O)Cl → C=NC(=O)C#CO.Cl (loss of hydrogen chloride)

Reactant (Å):
C -1.99 -0.41 -0.90
N -1.26 0.55 -1.29
C -0.24 0.98 -0.43
O -0.20 2.33 -0.39
C 0.56 0.17 0.25
C 1.55 -0.63 0.52
O 1.76 -1.33 1.67
Cl 2.83 -0.96 -0.59
H -2.74 -0.80 -1.59
H -1.90 -0.87 0.08
H 0.56 2.58 0.15
H 1.03 -1.12 2.26

Transition state (Å), 98 kJ/mol above it:
C -2.55 0.77 -0.47
N -1.54 0.30 -1.07
C -0.27 0.33 -0.54
O 0.38 1.41 -0.72
C 0.25 -0.81 0.07
C 1.40 -1.04 0.55
O 2.23 -1.83 1.14
Cl 2.89 0.79 0.31
H -3.51 0.73 -0.96
H -2.49 1.21 0.53
H 1.37 1.29 -0.36
H 1.79 -2.69 1.27

Product (Å), at 18 kJ/mol:
C -2.49 0.80 -0.47
N -1.53 0.15 -0.98
C -0.23 0.45 -0.52
O 0.27 1.54 -0.67
C 0.45 -0.67 0.06
C 1.03 -1.60 0.56
O 1.72 -2.55 1.12
Cl 3.30 1.84 0.21
H -3.49 0.62 -0.84
H -2.35 1.52 0.33
H 2.06 1.76 -0.17
H 1.22 -3.37 1.11

Changing bonds at start, saddle and product (Å; atoms numbered as listed): O4–H11 0.96, 1.06, 1.87; C6–Cl8 1.73, 2.37, 4.13; Cl8–H11 4.27, 1.74, 1.29